Easiest reactions found, calculated (gas phase, electronic energies; closed-shell steps only; machine-learned potential, ±3 kJ/mol)

reaction, barrier, reaction energy (kJ/mol)
[SiH3]C/C=C/c1ccncc1>>[SiH3]/C=C\C=C1\C=CN=CC1  350  118